Easiest reactions found, calculated (gas phase, no zero-point energy; products apart, ions in contact; closed-shell steps only)

Reactions of CCC1CC(C)(C)CCO1
- CC/C=C\C(C)(C)CCO: Ea = 3.77 ± 0.02 eV, energy change +0.84 ± 0.02 eV
- CCCCC(C)(C)CC=O: Ea = 4.07 ± 0.09 eV, energy change +0.28 ± 0.02 eV

* * *

Reactions of [O-]C(F)(CCF)OO
- F.[O-]/C(=C/CF)OO: Ea = 0.59 ± 0.03 eV, energy change +0.11 ± 0.02 eV  (loss of hydrogen fluoride)
- C=CF.O.O=C([O-])F: Ea = 1.59 ± 0.02 eV, energy change -3.08 ± 0.02 eV
- F.[O-]/C(F)=C/COO: Ea = 1.64 ± 0.03 eV, energy change +0.09 ± 0.02 eV  (loss of hydrogen fluoride)
- [O-]C(CF)(CF)OO: Ea = 2.90 ± 0.02 eV, energy change +0.94 ± 0.02 eV
- F.[O-][C@@]1(OO)C[C@H]1F: Ea = 4.24 ± 0.02 eV, energy change +1.05 ± 0.03 eV  (loss of hydrogen fluoride)

* * *

Reactions of C/C(CO)=N\CN
- C=N.CC(=N)CO: Ea = 2.73 ± 0.02 eV, energy change +0.83 ± 0.02 eV
- C.C=O.[C-]#[N+]CN: Ea = 3.78 ± 0.02 eV, energy change +1.88 ± 0.02 eV
- C/C=N\CN.C=O: Ea = 4.62 ± 0.02 eV, energy change +1.16 ± 0.02 eV  (loss of formaldehyde)

* * *

Reactions of ONC(O)Cl
- Cl.[O-]/[NH+]=C\O: Ea = 0.48 ± 0.02 eV, energy change +0.54 ± 0.02 eV  (loss of hydrogen chloride)
- OC(O)NCl: Ea = 2.03 ± 0.02 eV, energy change -0.55 ± 0.02 eV
- NC(=O)Cl.O: Ea = 2.51 ± 0.02 eV, energy change -2.16 ± 0.02 eV  (loss of water)
- O.O/N=C/Cl: Ea = 2.80 ± 0.02 eV, energy change +0.41 ± 0.02 eV  (loss of water)

* * *

Reactions of C/N=C(/C)C(F)=C=CP
- C=N/C(C)=C(F)\C=C\P: Ea = 1.07 ± 0.03 eV, energy change -0.71 ± 0.03 eV  ([1,5] hydrogen shift)
- CN/C(C)=C(/F)C#CP: Ea = 2.22 ± 0.03 eV, energy change -0.21 ± 0.03 eV  ([1,5] hydrogen shift)
- C=NC(C)=C=C=CP.F: Ea = 3.59 ± 0.09 eV, energy change +0.69 ± 0.03 eV  (loss of hydrogen fluoride)

* * *

Reactions of C[C@@H](F)N1[C@@H](N)C1(C)C
- CC(F)NC(C)(C)C=N: Ea = 1.85 ± 0.03 eV, energy change -0.59 ± 0.03 eV
- C/C(F)=N\C(N)C(C)C: Ea = 3.17 ± 0.09 eV, energy change -0.71 ± 0.03 eV

* * *

Reactions of COC(=O)N(C)NSN
- CN1NSNC1=O.CO: Ea = 2.77 ± 0.03 eV, energy change +1.01 ± 0.03 eV  (loss of methanol)
- C=NC(=O)OC.NSN: Ea = 3.35 ± 0.03 eV, energy change +0.27 ± 0.03 eV

* * *

Reactions of OC/N=C\Cl
- Cl.[C-]#[N+]CO: Ea = 1.48 ± 0.02 eV, energy change +0.87 ± 0.02 eV  (loss of hydrogen chloride)